Calculated reactions, lowest barriers found (gas phase, electronic energies; products apart; machine-learned potential, ±0.6 kcal/mol)

From CCSC(N)COC

| product | reaction energy (kcal/mol) | barrier (kcal/mol) |
|---|---|---|
| CCS.COCC=N | +19 | 54 |
| C=C.COCC(N)S | +23 | 79 |
| C.CCSC(=N)CO | -3 | 89 |


From C=C=C(C=O)CC(=C)N

| product | reaction energy (kcal/mol) | barrier (kcal/mol) |
|---|---|---|
| C=C1C/C(=C\[O-])C(=C)[NH2+]1 | +22 | 29 |
| C=C1C[C@@]2(N)C[C@]12C=O | +3 | 32 |
| C=C=C1CC(=C)NC1O | 0 | 44 |
| C=C=C=COCC(=C)N | +30 | 66 |